Calculated reactions, lowest barriers found (electronic energies, gas phase; products apart; closed-shell steps only; ±1 kcal/mol)

CC(=O)CCOCc1ccc(N)cc1

| product | barrier (kcal/mol) | reaction energy (kcal/mol) |
|---|---|---|
| C=COCc1ccc(N)cc1.CC=O | 76 | 27 |
| CC(=O)CCOCC1=CCC(=N)C=C1 | 91 | 27 |